Computed reactant, transition state and product (electronic energies, gas phase; ±0.06 eV)

CCP(NOC)C(C)N → CCP(#[NH+])C(C)N.C[O-] (dissociation)

24
reactant, positions in Å
C 1.8 -1.8 -1.8
C 0.4 -1.5 -1.2
P 0.1 0.3 -0.9
N 1.3 0.4 0.4
O 1.3 1.8 0.8
C 1.4 1.8 2.2
C -1.4 0.2 0.3
C -2.6 -0.5 -0.4
N -1.8 1.5 0.8
H 1.9 -1.1 -2.7
H 2.6 -1.6 -1.1
H 1.8 -2.8 -2.1
H 0.3 -2.1 -0.3
H -0.4 -1.8 -1.9
H 2.2 0.3 -0.1
H 2.4 1.3 2.5
H 1.4 2.8 2.6
H 0.6 1.2 2.7
H -1.1 -0.4 1.1
H -2.8 0.0 -1.4
H -2.4 -1.5 -0.7
H -3.5 -0.4 0.2
H -2.2 2.0 -0.0
H -1.0 2.0 1.0

24
transition state, 1.76 eV above the reactant
C 1.6 -2.1 -1.9
C 0.2 -1.8 -1.3
P 0.1 -0.1 -0.6
N 1.3 0.2 0.4
O 1.4 2.6 0.8
C 1.7 2.6 2.2
C -1.4 0.1 0.4
C -2.6 -0.5 -0.3
N -1.6 1.5 0.7
H 1.8 -1.5 -2.7
H 2.4 -2.0 -1.2
H 1.6 -3.2 -2.3
H 0.0 -2.5 -0.4
H -0.6 -2.0 -2.0
H 2.2 0.0 0.1
H 2.7 2.9 2.4
H 0.9 3.1 2.7
H 1.6 1.5 2.5
H -1.2 -0.5 1.3
H -2.8 -0.0 -1.3
H -2.6 -1.6 -0.5
H -3.5 -0.3 0.3
H -1.9 2.0 -0.1
H -0.7 1.9 1.0

24
product, 1.66 eV relative to the reactant
C 1.6 -2.6 -1.4
C 0.2 -2.1 -1.0
P 0.2 -0.2 -0.8
N 1.3 0.4 0.0
O 0.6 3.4 1.7
C 1.6 2.8 2.4
C -1.4 0.2 0.1
C -2.6 -0.3 -0.7
N -1.6 1.6 0.4
H 1.8 -2.2 -2.4
H 2.3 -2.3 -0.7
H 1.5 -3.7 -1.5
H -0.1 -2.5 -0.0
H -0.6 -2.4 -1.7
H 2.3 0.0 -0.2
H 2.5 3.3 2.5
H 1.2 2.3 3.3
H 1.8 1.9 1.7
H -1.3 -0.4 1.0
H -2.7 0.2 -1.7
H -2.6 -1.4 -0.9
H -3.5 -0.1 -0.1
H -1.6 2.1 -0.5
H -0.8 2.0 0.9

Changing bonds at start, saddle and product (Å; atoms numbered as listed): N4-O5 1.45, 2.43, 3.56


CC/N=N/C(=S)OC → CCN1N=C(OC)S1 (ring closure (ring of 4))

16
reactant, positions in Å
C -0.9 -2.5 0.7
C -0.6 -1.0 1.0
N 0.3 -0.5 -0.0
N -0.2 0.4 -0.6
C 0.5 0.9 -1.8
S 0.6 0.1 -3.2
O 1.0 2.1 -1.6
C 1.0 2.7 -0.3
H -1.5 -2.9 1.5
H 0.0 -3.1 0.6
H -1.5 -2.6 -0.2
H -1.5 -0.4 1.1
H 0.0 -1.0 2.0
H 1.5 3.6 -0.4
H 0.0 2.8 0.1
H 1.6 2.1 0.4

16
transition state, 1.11 eV above the reactant
C -0.9 -2.8 0.3
C -0.8 -1.3 0.8
N 0.3 -0.7 0.1
N 0.2 0.6 0.1
C 0.6 1.0 -1.1
S 0.4 -0.2 -2.3
O 0.9 2.3 -1.4
C 1.2 3.1 -0.2
H -1.7 -3.3 0.9
H 0.0 -3.3 0.4
H -1.2 -2.8 -0.7
H -1.7 -0.8 0.7
H -0.5 -1.3 1.8
H 1.6 4.1 -0.6
H 0.3 3.3 0.3
H 1.9 2.7 0.4

16
product, 0.25 eV relative to the reactant
C -0.9 -2.8 0.1
C -0.7 -1.4 0.6
N 0.5 -0.8 0.0
N 0.6 0.6 0.4
C 0.6 1.1 -0.8
S 0.3 -0.4 -1.7
O 0.8 2.3 -1.2
C 1.1 3.2 -0.1
H -1.8 -3.2 0.5
H -0.1 -3.4 0.3
H -1.1 -2.8 -1.0
H -1.6 -0.7 0.4
H -0.6 -1.4 1.7
H 1.3 4.2 -0.6
H 0.2 3.3 0.5
H 2.0 2.9 0.5

Changing bonds at start, saddle and product (Å; atoms numbered as listed): N3-S6 3.21, 2.37, 1.79


O=N[O-].c1ccncc1 → [O-]N(O)c1ccncc1 (addition)

14
reactant, positions in Å
C -0.2 0.5 0.0
C 0.3 -0.8 0.1
C 1.0 -1.3 -1.0
N 1.1 -0.7 -2.2
C 0.6 0.6 -2.2
C -0.0 1.2 -1.1
H -0.7 0.9 0.9
H 0.2 -1.4 1.0
H 1.4 -2.4 -1.0
H 0.8 1.1 -3.1
H -0.4 2.2 -1.3
O -1.6 1.0 2.8
N -1.2 -0.2 3.0
O -1.5 -0.6 4.2

14
transition state, 2.41 eV above the reactant
C 0.0 0.2 0.3
C 0.5 -1.1 0.2
C 0.7 -1.7 -1.0
N 0.5 -1.1 -2.2
C -0.0 0.2 -2.1
C -0.2 0.8 -0.9
H 0.3 1.8 2.0
H 0.8 -1.7 1.1
H 1.1 -2.7 -1.1
H -0.2 0.7 -3.0
H -0.6 1.9 -0.9
O -0.4 1.9 2.7
N -0.8 0.4 2.5
O -2.0 0.3 2.6

14
product, 0.88 eV relative to the reactant
C -0.1 0.2 0.4
C 0.9 -0.8 0.1
C 1.0 -1.1 -1.2
N 0.3 -0.7 -2.3
C -0.7 0.1 -1.9
C -1.0 0.6 -0.7
H 0.1 0.7 3.4
H 1.5 -1.1 0.8
H 1.8 -1.9 -1.5
H -1.3 0.5 -2.8
H -1.8 1.3 -0.5
O 0.5 0.1 2.6
N -0.4 0.6 1.6
O -1.2 1.5 2.1

Changing bonds at start, saddle and product (Å; atoms numbered as listed): C1-H7 1.09, 2.33, 3.01; C1-N13 3.24, 2.35, 1.31; H7-O12 2.09, 0.97, 0.97